Calculated relative energies of isomers, kcal/mol (electronic energies, gas phase; best shapes found; from a machine-learned potential, ±0.7 kcal/mol)

| isomer | energy |
|---|---|
| CN1C[C@](C)(Cl)[C@](C)(N)C1=O | 0 |
| C/N=C/[C@](C)(Cl)[C@](C)(N)C=O | 36 |
| CN1C[C@](C)(Cl)[C@]2(C)N[C@]12O | 37 |
| CN1C[C@@]2(Cl)C[C@]1(O)[C@@]2(C)N | 42 |
| C[NH+]1CC(C)(Cl)C2(C)NC12[O-] | 55 |
| CC(=N)C(C)(Cl)CN(C)[C]O | 59 |

---

| isomer | energy |
|---|---|
| C/C(CO)=N/N | 0 |
| CC(CO)N=N | 5 |
| C=C(CO)NN | 8 |
| CC1(NN)CO1 | 18 |

---

| isomer | energy |
|---|---|
| CC/C(N)=N/COC | 0 |
| CCC(=N)NCOC | 1 |
| COCNC1(N)CC1 | 25 |
| COCNC1([NH3+])[CH-]C1 | 92 |
| COC[NH2+]C1(N)[CH-]C1 | 96 |

---

| isomer | energy |
|---|---|
| CC1=C(N)C(=O)C(C)(C)NC1 | 0 |
| CC1CNC(C)(C)C(=O)C1=N | 7 |
| C=C(C)C(=O)/C(N)=C(/C)CN | 24 |
| CC1=C(N)C2(O)N(C1)C2(C)C | 25 |
| CC(=C=N)CNC(C)(C)[C]O | 87 |

---

| isomer | energy |
|---|---|
| C[C@H]1CCO[C@@]1(C)N(C)C | 0 |
| C=C[C@H](C)[C@@](C)(O)N(C)C | 9 |
| C[C@H]1[C@H](C)O[C@@]1(C)N(C)C | 11 |

---

| isomer | energy |
|---|---|
| COC1OSCC(C)=C1C | 0 |
| CO[C@](C)(C=S)[C@H](C)C=O | 1 |
| COC1(C)CSOC=C1C | 4 |